Calculated reaction path (gas phase, electronic energies; ±0.4 kcal/mol)

CC#CC1(CC)OCO1 → C=O.CC#CC(=O)CC (retro-[2+2] cycloaddition)

Start (Å)
C 1.473 -0.882 2.928
C 0.872 -0.665 1.617
C 0.373 -0.500 0.532
C -0.221 -0.271 -0.787
C 0.086 1.098 -1.344
C -0.492 2.207 -0.478
O 0.073 -1.331 -1.712
C -1.308 -1.666 -1.667
O -1.629 -0.572 -0.816
H 2.392 -1.456 2.833
H 1.711 0.068 3.405
H 0.792 -1.430 3.574
H -0.336 1.128 -2.348
H 1.171 1.187 -1.429
H -1.568 2.085 -0.377
H -0.051 2.195 0.518
H -0.298 3.179 -0.924
H -1.792 -1.602 -2.642
H -1.490 -2.632 -1.191

Saddle point (Å), 39.0 kcal/mol above the start
C 1.330 -1.195 2.808
C 0.709 -0.803 1.550
C 0.197 -0.488 0.502
C -0.453 0.007 -0.689
C 0.045 1.306 -1.219
C -0.543 2.449 -0.388
O 0.147 -1.315 -1.999
C -0.932 -1.864 -1.557
O -1.668 -0.364 -0.963
H 2.248 -1.748 2.616
H 1.580 -0.315 3.397
H 0.661 -1.824 3.389
H -0.277 1.372 -2.255
H 1.133 1.314 -1.174
H -1.631 2.421 -0.417
H -0.223 2.380 0.650
H -0.211 3.404 -0.787
H -1.654 -2.272 -2.268
H -0.931 -2.360 -0.582

Product (Å), -6.7 kcal/mol from the start
C 1.057 -1.018 2.885
C 0.379 -0.574 1.675
C -0.190 -0.218 0.669
C -0.839 0.224 -0.554
C -0.307 1.494 -1.164
C -0.399 2.679 -0.208
O 0.878 -2.216 -2.288
C -0.197 -2.650 -1.954
O -1.746 -0.417 -1.046
H 1.959 -1.569 2.625
H 1.343 -0.167 3.499
H 0.412 -1.669 3.470
H -0.870 1.670 -2.078
H 0.736 1.309 -1.430
H -1.436 2.884 0.055
H 0.153 2.485 0.710
H 0.016 3.571 -0.672
H -1.043 -2.706 -2.651
H -0.381 -3.003 -0.928

Changing bonds at start, saddle and product (Å; atoms numbered as listed): C4-O7 1.44, 1.95, 3.45; C8-O9 1.42, 1.77, 2.86